Isomers, calculated energies in eV (gas phase, electronic energies; best shapes found)

isomer,energy
NC1C(=O)SC=CC(O)=C1S,0.00
N[C@@H]1C(=O)SC=CC(=O)[C@H]1S,0.19 ± 0.03
N[C@@H]1C(=O)O/C(=C\C=S)[C@H]1S,0.22 ± 0.03
NCC(=O)S/C=C\C(=O)C=S,1.00 ± 0.03
NC1=C([O-])[S+]=CCC(=O)C1S,1.30 ± 0.09
N[C@@H]1C(=O)SC=C=C(O)[C@H]1S,1.41 ± 0.03

isomer,energy
C=C1CC(C)CC1=O,0.00
C=C1CC(C)C=C1O,0.39 ± 0.01
C[C@]12C[C@H](CC1=O)C2,0.41 ± 0.01
C=CCC(=O)C(=C)C,0.79 ± 0.01
C=C(C)CC(=C)C=O,0.84 ± 0.01
C[C@@]12CC(=O)[C@]1(C)C2,0.98 ± 0.01
C=CCC(=C)C(=C)O,1.26 ± 0.01

isomer,energy
CN[C@H]1CC=N[C@H]1C,0.00
C=CC(C)N/C=N/C,0.37 ± 0.02
C=CNC(C)/C=N/C,0.52 ± 0.02
C=C[C@@H]1C[C@H](N)N1C,0.83 ± 0.02
C[C@@H]1N[C@H]2C[C@@H]1N2C,1.09 ± 0.02

isomer,energy
C[C@@H]1CO[C@@H](O)[C@]1(C)F,0.00
CO[C@H]1OCC[C@@]1(C)F,0.61 ± 0.03
C=C[C@@](C)(F)[C@H](O)OC,0.98 ± 0.03
C=C[C@](O)(F)[C@@H](C)OC,1.00 ± 0.03
CO[C@H]1O[C@@H](C)[C@@]1(C)F,1.22 ± 0.03